Computed reactions, easiest found (electronic energies, gas phase; reactants and products apart; ±0.7 kcal/mol)

reactant: C=C=N[C@]1([C@H](C)N)C[C@@H]1C
product: C/C(N)=C1\CC1C.CC#N
reaction energy: -3 kcal/mol
barrier: 49 kcal/mol

reactant: C=C=N[C@]1([C@H](C)N)C[C@@H]1C
product: CC#N.C[C@H]1C=C1[C@H](C)N
reaction energy: 17 kcal/mol
barrier: 50 kcal/mol

reactant: C=C=N[C@]1([C@H](C)N)C[C@@H]1C
product: C=C=N[C@]1(C=C)C[C@@H]1C.N
reaction energy: 18 kcal/mol
barrier: 71 kcal/mol

reactant: C=C=N[C@]1([C@H](C)N)C[C@@H]1C
product: CC1=N[C@@]2(C[C@@H]2C)[C@@H](N)C1
reaction energy: -30 kcal/mol
barrier: 77 kcal/mol

reactant: C=C=N[C@]1([C@H](C)N)C[C@@H]1C
product: C=C=N[C@@H]1C[C@@H]1C.CC=N
reaction energy: 21 kcal/mol
barrier: 101 kcal/mol


reactant: F.O=[N+]([O-])/C=C/CCO
product: C1=COCC1.F.O=NO
reaction energy: 6 kcal/mol
barrier: 50 kcal/mol

reactant: F.O=[N+]([O-])/C=C/CCO
product: O=NO.OCC/C=C/F
reaction energy: 5 kcal/mol
barrier: 59 kcal/mol


reactant: N=C/C(O)=C\S.O=C(Cl)N1CN1
product: N=C[C@](O)(C=S)[C@@](O)(Cl)N1CN1
reaction energy: -1 kcal/mol
barrier: 30 kcal/mol

reactant: N=C/C(O)=C\S.O=C(Cl)N1CN1
product: N=C[C@](O)(C=S)O[C@H](Cl)N1CN1
reaction energy: 9 kcal/mol
barrier: 39 kcal/mol